Calculated barriers (gas phase, electronic energies; from a machine-learned potential, ±3 kJ/mol)

reaction, barrier (kJ/mol)
C=NC(SC)C(=C=CO)SC>>CSC#CC(O)C/N=C\SC,144
C=NC(SC)C(=C=CO)SC>>CSC1=C(C=O)CNC1SC,145
C=NC(SC)C(=C=CO)SC>>C=N/C=C(/C=C/O)SC.C=S,146
C=NC(SC)C(=C=CO)SC>>CSC#CC(O)C/N=C/SC,158
C=NC(SC)C(=C=CO)SC>>C/N=C/C(=C=CO)SC.C=S,172
C=NC(SC)C(=C=CO)SC>>C=NC(C#CC=O)SC.CS,185
C=NC(SC)C(=C=CO)SC>>C=NC(C#CCO)SC.C=S,205